Calculated reactions, lowest barriers found (gas phase, no zero-point energy; reactants and products apart; closed-shell steps only)

{
 "reactant": "C[C@H](O)O[C@H]1C[C@H](O)C1=O",
 "reactions_ev": [
  {
   "product": "C[C@H]1O[C@H]2C[C@H](O)[C@@]2(O)O1",
   "reaction_energy": -0.31,
   "barrier": 1.86,
   "error": 0.02
  },
  {
   "product": "CC=O.O=C1[C@@H](O)C[C@@H]1O",
   "reaction_energy": 0.69,
   "barrier": 2.17,
   "error": 0.02,
   "type": "loss of acetaldehyde"
  },
  {
   "product": "C[C@H](O)O[C@H]1C[C@@H]2O[C@]12O",
   "reaction_energy": 0.92,
   "barrier": 2.64,
   "error": 0.02
  },
  {
   "product": "C=CO.O=C1[C@@H](O)C[C@@H]1O",
   "reaction_energy": 1.09,
   "barrier": 2.73,
   "error": 0.02
  },
  {
   "product": "C[C@@H]1OC(=O)[C@H](CCO)O1",
   "reaction_energy": -1.38,
   "barrier": 2.75,
   "error": 0.02
  },
  {
   "product": "C[C@H](O)O[C@@H](C)C(=O)C=O",
   "reaction_energy": -0.5,
   "barrier": 3.6,
   "error": 0.02
  }
 ]
}


{
 "reactant": "CCC(OC)OC(C)C",
 "reactions_ev": [
  {
   "product": "C/C=C\\OC.CC(C)O",
   "reaction_energy": 0.9,
   "barrier": 2.86,
   "error": 0.02
  },
  {
   "product": "C=CC.CCC(O)OC",
   "reaction_energy": 0.71,
   "barrier": 2.99,
   "error": 0.02,
   "type": "loss of propene"
  },
  {
   "product": "CCC.CCC(=O)OC",
   "reaction_energy": -0.55,
   "barrier": 3.81,
   "error": 0.09
  },
  {
   "product": "C.CCC(=O)OC(C)C",
   "reaction_energy": -0.91,
   "barrier": 4.21,
   "error": 0.02,
   "type": "loss of methane"
  }
 ]
}


{
 "reactant": "CC(C)NC=S.C[C@H]1O[Si@@]1(N)O",
 "reactions_ev": [
  {
   "product": "CC1O[Si](N)(O)[NH+](C(C)C)C1[S-]",
   "reaction_energy": -2.06,
   "barrier": 0.72,
   "error": 0.04
  },
  {
   "product": "CCO[Si](N)(O)C(C)(C)NC=S",
   "reaction_energy": -1.78,
   "barrier": 2.22,
   "error": 0.04
  },
  {
   "product": "CC(C)N[C@H]1S[C@@H]1C.N[Si](=O)O",
   "reaction_energy": -0.3,
   "barrier": 2.33,
   "error": 0.04
  }
 ]
}


{
 "reactant": "C=C1N=C(CC)C(C)N1",
 "reactions_ev": [
  {
   "product": "C=C1[N-]C(CC)C(C)=[NH+]1",
   "reaction_energy": 1.57,
   "barrier": 2.23,
   "error": 0.03,
   "type": "[1,2] hydrogen shift"
  },
  {
   "product": "C=C/C(CC)=N\\C(C)=N",
   "reaction_energy": 0.47,
   "barrier": 3.07,
   "error": 0.03
  },
  {
   "product": "C/C=C(CC)/N=C1/CN1",
   "reaction_energy": 1.94,
   "barrier": 3.52,
   "error": 0.03,
   "type": "[1,5] shift of a group"
  },
  {
   "product": "[CH-]=C1N=C(CC)C(C)[NH2+]1",
   "reaction_energy": 3.05,
   "barrier": 3.64,
   "error": 0.03,
   "type": "[1,3] hydrogen shift"
  },
  {
   "product": "C=C=NC(C)C(=N)CC",
   "reaction_energy": 1.12,
   "barrier": 4.33,
   "error": 0.03
  }
 ]
}